Calculated reactions, lowest barriers found (electronic energies, gas phase; reactants and products apart; closed-shell steps only)

O=C1N=COCO1
1. C=O.O=C=NC=O; activation energy 1.17 ± 0.02 eV; energy change +0.63 ± 0.02 eV  (retro-[4+2] cycloaddition)
2. O=C=NCOC=O; activation energy 2.77 ± 0.02 eV; energy change -0.40 ± 0.02 eV

---

CN1COC/C1=N\C=S
1. CN1COCC12N=CS2; activation energy 0.65 ± 0.03 eV; energy change +0.61 ± 0.03 eV  (ring closure (ring of 4))
2. CN1COC2SCN=C21; activation energy 2.96 ± 0.09 eV; energy change -0.17 ± 0.03 eV

---

CC#CC1[BH2-][OH+]1.CC1=C(F)OC1
1. CC(=C=C1[BH2-][OH+]1)[C@]1(F)OC[C@H]1C; activation energy 1.53 ± 0.04 eV; energy change -1.34 ± 0.04 eV  (addition)
2. C=C=C([C@H]1[BH2-][OH+]1)[C@]1(C)CO[C@H]1F; activation energy 1.61 ± 0.04 eV; energy change -1.34 ± 0.04 eV  (addition)
3. CC#C[C@H]1[BH2-][O+]1[C@@]1(C)CO[C@@H]1F; activation energy 2.33 ± 0.04 eV; energy change -1.10 ± 0.04 eV  (addition)

---

CC1CN=CN(C)O1
1. C=N/C=N/C.CC=O; activation energy 1.40 ± 0.02 eV; energy change -0.14 ± 0.02 eV  (retro-[4+2] cycloaddition)
2. C=N/C=N\CC(C)O; activation energy 2.85 ± 0.02 eV; energy change -0.80 ± 0.02 eV
3. C=CC/N=C\N(C)O; activation energy 2.91 ± 0.03 eV; energy change +0.97 ± 0.02 eV
4. CNC1=NCC(C)O1; activation energy 4.05 ± 0.02 eV; energy change -2.00 ± 0.02 eV

---

C#CCC/N=C/C
1. C=C=CC(C)N=C; activation energy 1.52 ± 0.02 eV; energy change +0.14 ± 0.02 eV  ([3,3] sigmatropic shift)
2. CC1C=C=CCN1; activation energy 2.59 ± 0.02 eV; energy change +0.54 ± 0.02 eV
3. C=NC(C)C1=CC1; activation energy 3.04 ± 0.02 eV; energy change +1.01 ± 0.02 eV
4. C=C1CC1/N=C/C; activation energy 3.44 ± 0.09 eV; energy change +0.22 ± 0.02 eV
5. CC1C=C2CCN21; activation energy 3.49 ± 0.02 eV; energy change +1.15 ± 0.02 eV
6. CC1C=CCC=N1; activation energy 3.54 ± 0.09 eV; energy change -1.43 ± 0.02 eV

---

CC(O)(Br)C(C)(C)CS
1. Br.CC(=O)C(C)(C)CS; activation energy 1.15 ± 0.03 eV; energy change +0.34 ± 0.03 eV  (loss of hydrogen bromide)
2. CC(C)(O)C(C)(Br)CS; activation energy 2.38 ± 0.03 eV; energy change +0.06 ± 0.03 eV
3. C=C(Br)C(C)(C)CS.O; activation energy 3.27 ± 0.03 eV; energy change +0.68 ± 0.03 eV  (loss of water)
4. C=S.CC(C)C(C)(O)Br; activation energy 3.44 ± 0.03 eV; energy change +1.09 ± 0.03 eV
5. C.CC(C)(CS)C(=O)Br; activation energy 3.81 ± 0.03 eV; energy change +0.11 ± 0.03 eV  (loss of methane)

---

C=NC(=S)OC.OCS/N=C\F
1. CO/C(S)=N/COCS/N=C\F; activation energy 0.38 ± 0.04 eV; energy change -0.53 ± 0.04 eV  (addition)
2. COC1=NCC(F)N(SCO)S1; activation energy 1.14 ± 0.04 eV; energy change -0.82 ± 0.04 eV  ([4+2] cycloaddition)
3. CO/C(S)=N/CC(O)S/N=C\F; activation energy 1.79 ± 0.04 eV; energy change -0.99 ± 0.04 eV  (addition)

---

CC1(C)O[C@H]2CC[C@@H]1C2
1. C=C(C)[C@@H]1CC[C@H](O)C1; activation energy 2.81 ± 0.02 eV; energy change +0.38 ± 0.02 eV
2. CC(C)(O)C1C=CCC1; activation energy 3.60 ± 0.02 eV; energy change +0.18 ± 0.02 eV